Calculated reactions (gas phase, no zero-point energy; machine-learned potential, ±0.5 kcal/mol)

reaction, barrier (kcal/mol)
FC1CNCNS1>>C=NSC(F)CN  55
FC1CNCNS1>>C=NCC(F)SN  69